Reactions found by calculation (electronic energies, gas phase; reactants and products apart; ±1 kcal/mol)

O=C(F)C1=C[O:3][NH:4]1.P[C:1]1=C(Cl)[P:2](S)N1 → O=C(F)C(C=[O:3])=[NH:4].P[C:1]12N[P:2]1(S)=C2Cl (exchange): broken O3-N4; formed C1-P2; barrier 13.8 kcal/mol, reaction energy -51.4 kcal/mol